Loss of water: 10 computed examples (electronic energies, gas phase; products apart; closed-shell steps only)

barrier, reaction energy in kcal/mol
- CCC1(N)C(C)=CC1(O)O → CCC1(N)C(=O)C=C1C.O: 42.0 ± 0.7, 3.5 ± 0.7
- CCC(F)(OC(O)O)C1=[S+][BH2-]1 → CCC(F)(OC=O)C1=[S+][BH2-]1.O: 45.4 ± 0.8, 1.2 ± 0.8
- C/C=C\CON(O)CC → C/C=C\CO/N=C\C.O: 63.2 ± 0.7, -24.2 ± 0.6
- ON1CC1(O)C(F)=S → O.OC1(C(F)=S)C=N1: 66.3 ± 0.6, -16.4 ± 0.6
- C[C@H](O)[SiH2][Si@@H](C)N → C=C[SiH2][SiH](C)N.O: 67.3 ± 0.5, 10.7 ± 0.5
- CNC(O)C(=S)OCCO → C/N=C/C(=S)OCCO.O: 67.3 ± 0.7, 14.8 ± 0.7
- C=C=C(C)CCO → C=C=C(C)C=C.O: 71.2 ± 0.3, 9.1 ± 0.3
- CC(O)(CF)C(N)=O → C=C(CF)C(N)=O.O: 74.5 ± 0.6, 18.8 ± 0.6
- CNC(O)C(=S)OCCO → C=COC(=S)C(O)NC.O: 79.0 ± 0.7, 15.0 ± 0.7
- C/C(O)=C1/CCOC1(C)N=O → C=C=C1CCOC1(C)N=O.O: 85.1 ± 0.8, 30.2 ± 0.8